Computed reactions and their energies (electronic energies, gas phase; reactants and products apart; ±0.6 kcal/mol)

Reactions of O=Cc1ccc[nH]1.S
- OC(S)c1ccc[nH]1: ΔE -3.3 kcal/mol
- O/C=C1/NC=CC1S: ΔE 17.6 kcal/mol
- O=CC1(S)C=CCN1: ΔE 14.0 kcal/mol
- O=C[C@@H]1C=C[C@@H](S)N1: ΔE 13.8 kcal/mol
- O=CC1(S)CC=CN1: ΔE 11.6 kcal/mol
- O=CC1=CCC(S)N1: ΔE 7.8 kcal/mol

---

Reactions of O[C@@H]1CO[C@H](S)C1
- OCC(O)CC=S: ΔE 9.3 kcal/mol
- OC1C=COC1.S: ΔE 19.0 kcal/mol
- C1C[C@H]2S[C@H]2O1.O: ΔE 9.5 kcal/mol
- O.O=CCCC=S: ΔE 11.3 kcal/mol
- O.SC1C=CCO1: ΔE 13.8 kcal/mol
- O.SC1CC=CO1: ΔE 11.6 kcal/mol
- CC(O)COC=S: ΔE 3.3 kcal/mol
- OCC(O)/C=C\S: ΔE 10.5 kcal/mol
- CC(S)OCC=O: ΔE 9.1 kcal/mol
- COC(S)CC=O: ΔE 10.5 kcal/mol

---

Reactions of CCO.Fc1ccc[nH]1
- CCO.FC1=NCC=C1: ΔE 4.8 kcal/mol
- CCOC1(F)CC=CN1: ΔE -12.2 kcal/mol
- CCOC1C=C(F)NC1: ΔE 2.4 kcal/mol
- CCOC1CC=C(F)N1: ΔE -1.1 kcal/mol
- CCO[C@@H]1C=CN[C@H]1F: ΔE -1.4 kcal/mol